Calculated reactions and barriers (gas phase, electronic energies; products apart; closed-shell steps only; ±0.5 kcal/mol)

C=C(C)c1cccc([C:1](=[O:2])[O:3][CH3:4])c1 → C=C(C)c1cccc([C:1][OH:2])c1.[O:3]=[CH2:4] (loss of formaldehyde): broken C1-O3, C4-H5; formed O2-H5; barrier 105.3 kcal/mol, ΔE 89.8 kcal/mol